Calculated reaction energies (gas phase, electronic energies; relative to separate molecules; closed-shell steps only; machine-learned potential, ±0.8 kcal/mol)

**C1CNCOC1.CN(C)CSO**
→ CCCNCOC(SO)N(C)C: reaction energy -7.3 kcal/mol